Loss of isocyanic acid: 7 computed examples (electronic energies, gas phase; products apart; closed-shell steps only)

barrier, reaction energy in kJ/mol
C#CS/C(C)=N/ON=C=O | C#CSC(=C)N=O.N=C=O | 131 ± 9 | -64 ± 3
CC/C(C)=C(\C)OC#N | C=C=C(C)CC.N=C=O | 186 ± 3 | 20 ± 3
CC=C=CC(=O)N=C=O | CC#CC=C=O.N=C=O | 256 ± 3 | 121 ± 3
CC#CC1OC=NOC1=O | CC#CC1OC1=O.N=C=O | 274 ± 3 | -59 ± 3
CS[SiH2]CC(=O)CC(=N)O | CS[SiH2]CC(C)=O.N=C=O | 353 ± 3 | 13 ± 3
COOC(C)C(N)=O | CCOOC.N=C=O | 381 ± 2 | 82 ± 2
CCCC(F)(CC)C(N)=O | CCCC(F)CC.N=C=O | 403 ± 3 | 83 ± 3